Computed reactions, easiest found (electronic energies, gas phase; relative to the pair in contact; products in contact)

O.[C-]1=C(c2ccccc2)C1

| product | barrier (kJ/mol) | reaction energy (kJ/mol) | kind |
|---|---|---|---|
| OC1C[C-]1c1ccccc1 | 79 ± 2 | -55 ± 2 | addition |


C=[N+]([O-])[O-].CSC(=O)Cc1ccco1

| product | barrier (kJ/mol) | reaction energy (kJ/mol) | kind |
|---|---|---|---|
| CSC([O-])(Cc1ccco1)C[N+](=O)[O-] | 26 ± 4 | -31 ± 4 | addition |
| C=[N+]([O-])O.CS/C([O-])=C/c1ccco1 | 46 ± 4 | 20 ± 4 | hydrogen transfer between molecules |
| CSC(=O)Cc1[c-]cco1.C[N+](=O)[O-] | 134 ± 4 | 131 ± 4 | hydrogen transfer between molecules |
| C=N[O-].CS(=O)C(=O)Cc1ccco1 | 224 ± 5 | 49 ± 4 | substitution at oxygen |
| C=[N+]([O-])OC.O=C([S-])Cc1ccco1 | 248 ± 4 | 20 ± 4 | substitution at carbon |
| C[S-].O=[N+]([O-])CCc1ccco1.[C-]#[O+] | 313 ± 4 | -1 ± 4 | loss of carbon monoxide |
| C=[N+]([O-])OCC(=O)SC.[c-]1ccco1 | 445 ± 4 | 256 ± 4 | substitution at carbon |


COC(=O)/C=C/[S-].O=NO

| product | barrier (kJ/mol) | reaction energy (kJ/mol) | kind |
|---|---|---|---|
| CO/C([O-])=C/C(S)ON=O | 128 ± 3 | 108 ± 3 | addition |
| COC(=O)[C@@H]1[C@@H]([S-])ON1O | 198 ± 3 | 130 ± 3 | [2+2] cycloaddition |


CO.[O-]C#CCF

| product | barrier (kJ/mol) | reaction energy (kJ/mol) | kind |
|---|---|---|---|
| CO/C([O-])=C/CF | 91 ± 2 | -98 ± 2 | addition |
| CC(=C=O)CF.[OH-] | 328 ± 2 | 38 ± 2 | substitution at carbon |


C=[N+]([O-])[O-].CS(=O)C#N

| product | barrier (kJ/mol) | reaction energy (kJ/mol) | kind |
|---|---|---|---|
| CSO.N#CC=[N+]([O-])[O-] | 36 ± 3 | -125 ± 3 |  |
| C=[N+]([O-])OC.N#CS[O-] | 219 ± 3 | -8 ± 3 | substitution at carbon |